Addition: 25 computed examples (gas phase, electronic energies; relative to separate molecules; closed-shell steps only)

(barrier, reaction energy; kJ/mol)
C1=NCCN1.CCP(C)S → CCP(C)SC1NCCN1: 42 ± 3, -32 ± 3
C/C=C\N=O.C=c1ooc(=S)c1=C → C=C1OOC([S-])=C1CC(C)C=[N+]=O: 62 ± 9, -44 ± 9
C=C(S)C1=CC1.COC1=CNS1 → C=C(S)C1(C2(OC)C=NS2)CC1: 70 ± 4, -242 ± 4
NC#CPO.NP/N=C/F → N=C=C(PO)C(F)NPN: 79 ± 3, -150 ± 3
C=P(C)(C)C.C[Si](C)(C)Cl → C[Si](C)(Cl)CP(C)(C)(C)C: 121 ± 3, 14 ± 3
BO.C[Si](C)(Cl)Cc1cccs1 → C[Si](C)(Cl)CC1(BO)CC=CS1: 122 ± 4, -48 ± 4
CC(=O)OC[Si](C)(C)Cl.O=CO → CC(O)(OC=O)OC[Si](C)(C)Cl: 137 ± 4, 19 ± 4
Br.COc1ccc(C[Si](C)(C)Cl)cc1 → COC1=CC=C(C[Si](C)(C)Cl)C(Br)C1: 144 ± 4, 34 ± 4
C=P.CC(=O)C[Si](C)(C)Cl → C=C(C[Si](C)(C)Cl)OCP: 162 ± 3, -2 ± 3
BO.C[Si](C)(Cl)Cc1ccc(Cl)cc1 → C[Si](C)(Cl)CC1=CCC(Cl)(BO)C=C1: 163 ± 4, -4 ± 4
Br.C[Si](C)(Cl)Cc1ccc(Cl)cc1 → C[Si](C)(Cl)CC1=CC=C(Cl)CC1Br: 178 ± 4, 40 ± 4
C=[N+](C)[O-].COCC[Si](C)(C)Cl → COCC[Si](C)(Cl)CCN(C)O: 180 ± 4, -73 ± 4
C=N/C(N)=C/N.NN1CC12CO2 → C=N[C@@](N)(CN)NN1C[C@@]12CO2: 213 ± 4, -81 ± 4
C[Si](C)(Cl)CS.Oc1ccccc1 → C[Si](C)(Cl)CSC1C=CC=C(O)C1: 213 ± 9, 32 ± 4
C#CCC[Si](C)(C)Cl.F → C[Si](C)(Cl)CC/C=C/F: 220 ± 3, -99 ± 3
C[Si](C)(Cl)CS(C)(=O)=O.NO → C[Si](C)(Cl)CS(C)(=O)(O)NO: 232 ± 3, 191 ± 3
C#CCC[Si](C)(C)Cl.CS → CS/C=C/CC[Si](C)(C)Cl: 238 ± 3, -148 ± 3
C=CC(=C)C.C[Si](C)(Cl)CCCl → C/C=C(/C)CC[Si](C)(Cl)CCCl: 242 ± 9, -74 ± 4
CC#C/C=C/N.ClN1CC1Br → CC(=C=CCN)C1(Br)CN1Cl: 262 ± 3, -83 ± 3
C=COC.C[Si](C)(Cl)CC=O → COC(C)C(=O)C[Si](C)(C)Cl: 263 ± 3, -116 ± 3
C=CO.C[Si](C)(Cl)CB(O)O → C[Si](C)(Cl)CB(O)OCCO: 269 ± 3, -46 ± 3
C=CO.C[Si](C)(Cl)CC1CC1 → C[C@@H](O)[C@@H](C1CC1)[Si](C)(C)Cl: 354 ± 3, -94 ± 3
C=COC.C[Si](C)(Cl)CO → CO[C@@H](C)[C@H](O)[Si](C)(C)Cl: 361 ± 3, -109 ± 3
C#N.CC(C)(C)C[Si](C)(C)Cl → CC(C)(C)C(C=N)[Si](C)(C)Cl: 387 ± 3, -29 ± 3
C=CC=C.COC[Si](C)(C)Cl → C=CC(C)COC[Si](C)(C)Cl: 401 ± 3, -95 ± 3